Isomers, calculated energies in kJ/mol (gas phase, no zero-point energy; best shapes found; machine-learned potential, ±3 kJ/mol)

C#CC1=N[C@H](S)O[C@H]1O  0
C#C/C(=N/C=S)C(O)O  34
C#C/C(C=O)=N/C(O)S  57

---

CC(=O)NC(C)C(C)=O  0
C=C(O)C(C)NC(C)=O  37
C[C@H]1N[C@](C)(O)CC1=O  41
CC1=N[C@H](C)[C@H](O)CO1  84
C[C@H]1N[C@H](C)C(=O)CO1  97
C=C(O)NC(C)C(=C)O  160

---

C/N=C(Br)/C=C\O  0
C/N=C(\Br)CC=O  16
C/N=C(Br)/C=C/O  31
CN1C(Br)=CC1O  130
C[N+]1=C(O)C[C-]1Br  241

---

CC1(Cl)CCCCS1  0
C[C@H]1CC[C@](C)(Cl)S1  5
C=C(Cl)CCC(C)S  90
C=CCCC(C)(S)Cl  98

---

COOC(=O)CCN  0
COO/C(O)=C/CN  91
COOC1(O)CCN1  91

---

CC(C)C(N)(C=O)NC=O  0
C[C@H]1C[C@@H](O)N[C@]1(N)C=O  28
CC(C)C(N)(C=O)/N=C/O  48